Isomers, calculated energies in kcal/mol (electronic energies, gas phase; best shapes found; from a machine-learned potential, ±0.6 kcal/mol)

C/C=C(/CC)CC(=O)F < C=C[C@@]1(CC)O[C@]1(C)F < C=C(F)O/C(=C\C)CC
0.0, 28.2, 29.6